Calculated reaction path (gas phase, no zero-point energy; from a machine-learned potential, ±0.7 kcal/mol)

C=CC1=N[C@@H](C#N)[C@@H](C)O1 → C=CC(=O)/N=C(/C#N)CC

Reactant (Å):
C 0.736 -0.551 3.092
C -0.302 0.035 2.494
C -0.489 0.022 1.049
N -1.465 0.592 0.452
C -1.205 0.412 -0.983
C -0.805 1.699 -1.573
N -0.466 2.695 -2.051
C -0.090 -0.658 -1.038
C 1.017 -0.468 -2.039
O 0.444 -0.617 0.303
H 0.855 -0.506 4.165
H 1.484 -1.075 2.518
H -1.061 0.573 3.041
H -2.105 0.075 -1.493
H -0.563 -1.635 -1.158
H 1.509 0.491 -1.889
H 1.751 -1.264 -1.936
H 0.614 -0.496 -3.050

Transition state (Å), 69.2 kcal/mol above it:
C 0.508 -0.820 3.487
C -0.337 -0.178 2.682
C -0.185 -0.211 1.209
N -1.100 0.567 0.558
C -0.745 0.663 -0.755
C -0.517 2.000 -1.296
N -0.319 3.051 -1.734
C -0.164 -0.440 -1.442
C 0.678 -0.358 -2.658
O 0.740 -0.854 0.674
H 0.395 -0.782 4.561
H 1.329 -1.385 3.072
H -1.168 0.404 3.054
H -1.520 0.151 -1.588
H -0.482 -1.406 -1.083
H 0.844 0.668 -2.977
H 1.638 -0.800 -2.387
H 0.266 -0.949 -3.473

Product (Å), at 6.6 kcal/mol:
C 0.131 -1.463 3.162
C -0.159 -0.350 2.489
C 0.592 -0.012 1.258
N 0.122 1.153 0.612
C -0.367 1.069 -0.559
C -0.745 2.317 -1.202
N -1.066 3.271 -1.773
C -0.572 -0.167 -1.391
C 0.523 -0.280 -2.454
O 1.561 -0.614 0.855
H -0.413 -1.743 4.050
H 0.930 -2.105 2.817
H -0.947 0.324 2.794
H -1.551 -0.102 -1.864
H -0.558 -1.040 -0.742
H 0.551 0.609 -3.084
H 1.493 -0.401 -1.976
H 0.334 -1.140 -3.091

Bond lengths, start to saddle to product (Å; atoms in order): C5–H14 1.09, 1.25, 2.12; C8–O10 1.44, 2.34, 3.13; C8–H14 2.19, 1.49, 1.09